Loss of methane: 12 computed examples (gas phase, no zero-point energy; products apart; closed-shell steps only; machine-learned potential)

reaction energy, barrier in kcal/mol
CCC(C)/C=C(/Br)CF | C.CC/C=C/C(Br)=C/F | 17.4 ± 0.6 | 81.3 ± 0.6
C/C=C(/CO)C(C)(F)Cl | C.C=C/C(CO)=C(/F)Cl | 23.9 ± 0.6 | 89.5 ± 0.6
C/C=C/CC(C)(O)ON | C.C/C=C/CC(=O)ON | -0.3 ± 0.6 | 89.0 ± 0.6
CCOC(C)(S)CN | C.CCOC(=S)CN | 5.2 ± 0.6 | 75.4 ± 0.6
CC(=O)CCC(C)C | C.CC1CCC(=O)C1 | 4.0 ± 0.3 | 93.5 ± 0.3
CO/C=C(\CC(C)N)OC | C.CO/C=C(\CC=N)OC | 17.1 ± 0.7 | 88.3 ± 2.1
C/C(CO)=C(\F)C(C)O | C.C/C(CO)=C(\F)C=O | 10.1 ± 0.6 | 90.3 ± 0.7
CC(C)P(C)NCN | C.CC(C)P1NCN1 | 18.8 ± 0.6 | 89.6 ± 0.6
CC[C@@](Cl)(C=O)[C@@H](C)N | C.CCC(Cl)(C=N)C=O | 19.3 ± 0.6 | 85.2 ± 2.1
CSC(=C(C)C)N(C)C | C.C=C(C)C(=S)N(C)C | 0.0 ± 0.6 | 64.6 ± 2.1
CNC(C)(CCF)NSC | C.C/N=C(/CCF)NSC | 11.4 ± 0.7 | 88.1 ± 0.7
C=C(O)[C@@H](C)O[C@H](C)[C@H](C)O | C.C=C(O)[C@@H](C)O[C@H](C)C=O | 13.1 ± 0.5 | 91.3 ± 0.5